Substituent effects on [R]CCCl with acetaldehyde enolate (substitution at carbon), computed (electronic energies, gas phase; relative to the pair in contact; products in contact; lowest routes found)

R = trimethylsilyl: C=C[O-].C[Si](C)(C)CCCl → C=COCC[Si](C)(C)C.[Cl-]

barrier, reaction energy (kJ/mol)
4-chlorophenyl: 55 ± 4, -89 ± 4
H: 50 ± 2, -94 ± 2
methylthio: 57 ± 2, -84 ± 2
trimethylsilyl: 61 ± 3, -86 ± 3
propargyl: 62 ± 3, -99 ± 3
4-pyridyl: 62 ± 4, -87 ± 4
ethynyl: 59 ± 2, -97 ± 2
cyclobutyl: 53 ± 3, -86 ± 3
methoxymethyl: 44 ± 3, -111 ± 3